Calculated reactions, lowest barriers found (gas phase, no zero-point energy; reactants and products apart; closed-shell steps only)

reactant: CNC(F)(OC)OCN
product: C/N=C(\OC)OCN.F
barrier: 1.20 ± 0.03 eV
reaction energy: 0.29 ± 0.03 eV

reactant: CNC(F)(OC)OCN
product: COC([O-])(F)[NH+](C)CN
barrier: 1.84 ± 0.03 eV
reaction energy: 0.15 ± 0.03 eV

reactant: CNC(F)(OC)OCN
product: C/N=C(\F)OCN.CO
barrier: 2.57 ± 0.03 eV
reaction energy: 0.67 ± 0.03 eV

reactant: CNC(F)(OC)OCN
product: C/N=C(\F)OC.NCO
barrier: 2.63 ± 0.03 eV
reaction energy: 0.64 ± 0.03 eV

reactant: CNC(F)(OC)OCN
product: C/N=C(/F)OC.NCO
barrier: 2.77 ± 0.03 eV
reaction energy: 0.83 ± 0.03 eV


reactant: OSC#CC1=NOC1C#CF
product: OSC1=C=C=NOC=C=C1F
barrier: 1.40 ± 0.04 eV
reaction energy: -0.09 ± 0.03 eV


reactant: CO[C@]1(S)SSNC[C@@H]1C
product: COC(=S)C(C)CNSS
barrier: 1.61 ± 0.03 eV
reaction energy: -0.01 ± 0.03 eV

reactant: CO[C@]1(S)SSNC[C@@H]1C
product: CC1CNSSC1=S.CO
barrier: 1.98 ± 0.03 eV
reaction energy: 0.67 ± 0.03 eV

reactant: CO[C@]1(S)SSNC[C@@H]1C
product: C=C(C)C(S)(OC)SSN
barrier: 3.61 ± 0.03 eV
reaction energy: 0.63 ± 0.03 eV


reactant: C1SC[C@@H]2C[C@H]1N2
product: C=CCSCC=N
barrier: 2.38 ± 0.09 eV
reaction energy: 0.17 ± 0.02 eV

reactant: C1SC[C@@H]2C[C@H]1N2
product: CSCC1CC=N1
barrier: 4.55 ± 0.02 eV
reaction energy: 0.55 ± 0.02 eV


reactant: NC(=C=O)C1(N)CC=N1
product: C=C/N=C(/N)C(N)=C=O
barrier: 1.07 ± 0.03 eV
reaction energy: -0.69 ± 0.03 eV

reactant: NC(=C=O)C1(N)CC=N1
product: C=C/N=C(\N)C(N)=C=O
barrier: 1.51 ± 0.03 eV
reaction energy: -0.81 ± 0.03 eV

reactant: NC(=C=O)C1(N)CC=N1
product: C#N.C=C(N)C(N)=C=O
barrier: 1.76 ± 0.09 eV
reaction energy: -0.08 ± 0.03 eV

reactant: NC(=C=O)C1(N)CC=N1
product: NC1(C(=[NH2+])C=O)C=C[N-]1
barrier: 2.04 ± 0.03 eV
reaction energy: 0.66 ± 0.03 eV

reactant: NC(=C=O)C1(N)CC=N1
product: [C-]#[N+]C(C)(N)C(N)=C=O
barrier: 3.30 ± 0.03 eV
reaction energy: -0.22 ± 0.03 eV


reactant: NO[SiH2]C1=C(Cl)C1
product: ClC1=[C-][SiH2]O[NH2+]C1
barrier: 1.96 ± 0.02 eV
reaction energy: 0.91 ± 0.02 eV

reactant: NO[SiH2]C1=C(Cl)C1
product: C=C=C(Cl)[SiH2]ON
barrier: 2.00 ± 0.09 eV
reaction energy: -0.73 ± 0.02 eV

reactant: NO[SiH2]C1=C(Cl)C1
product: NO[SiH2]C#CCCl
barrier: 2.11 ± 0.09 eV
reaction energy: -0.92 ± 0.02 eV

reactant: NO[SiH2]C1=C(Cl)C1
product: N[SiH](O)C1=C(Cl)C1
barrier: 2.12 ± 0.03 eV
reaction energy: -3.24 ± 0.02 eV

reactant: NO[SiH2]C1=C(Cl)C1
product: CC(Cl)=C=[SiH]ON
barrier: 2.94 ± 0.09 eV
reaction energy: -0.04 ± 0.02 eV

reactant: NO[SiH2]C1=C(Cl)C1
product: ClC1=C([SiH]2NO2)C1.[H][H]
barrier: 3.01 ± 0.02 eV
reaction energy: 1.42 ± 0.02 eV


reactant: C#C[SiH2]N.CC1=C(CS)C1
product: CC1(/C=C/[SiH2]N)C/C1=C\S
barrier: 1.23 ± 0.03 eV
reaction energy: -1.94 ± 0.03 eV


reactant: [O-]c1cccc(Cc2ccccc2)c1
product: Oc1[c-]c(Cc2ccccc2)ccc1
barrier: 2.40 ± 0.02 eV
reaction energy: 1.54 ± 0.02 eV


reactant: C#CC([SiH3])(S)N(C=O)OC
product: C#C/C(S)=N\C=O.CO[SiH3]
barrier: 1.35 ± 0.03 eV
reaction energy: -1.69 ± 0.03 eV

reactant: C#CC([SiH3])(S)N(C=O)OC
product: C#CC([SiH3])([S-])[NH+](C=O)OC
barrier: 1.84 ± 0.03 eV
reaction energy: 1.38 ± 0.03 eV

reactant: C#CC([SiH3])(S)N(C=O)OC
product: CO/N=C/OC=C=C([SiH3])S
barrier: 1.96 ± 0.03 eV
reaction energy: 0.32 ± 0.03 eV

reactant: C#CC([SiH3])(S)N(C=O)OC
product: C#CC([SiH3])=S.CO/N=C\O
barrier: 1.96 ± 0.03 eV
reaction energy: 0.75 ± 0.03 eV

reactant: C#CC([SiH3])(S)N(C=O)OC
product: C#CC1(S)[SiH2]OCN1OC
barrier: 2.02 ± 0.03 eV
reaction energy: -1.05 ± 0.03 eV

reactant: C#CC([SiH3])(S)N(C=O)OC
product: CO/N=C\OC=C=C([SiH3])S
barrier: 2.05 ± 0.03 eV
reaction energy: 0.38 ± 0.03 eV

reactant: C#CC([SiH3])(S)N(C=O)OC
product: C=C1SC1([SiH3])N(C=O)OC
barrier: 2.66 ± 0.03 eV
reaction energy: -0.59 ± 0.03 eV


reactant: S=COC1C=[O+][BH2-]CC=N1
product: S=COC1COBCC=N1
barrier: 0.90 ± 0.03 eV
reaction energy: -1.71 ± 0.03 eV

reactant: S=COC1C=[O+][BH2-]CC=N1
product: O=C=S.[BH2-]1CCN=CC=[O+]1
barrier: 1.95 ± 0.04 eV
reaction energy: -0.54 ± 0.03 eV

reactant: S=COC1C=[O+][BH2-]CC=N1
product: S=C1O[C@H]2N=CC[BH2-][OH+][C@@H]12
barrier: 3.38 ± 0.09 eV
reaction energy: 0.07 ± 0.03 eV


reactant: BC(C)=C(O)O.NC(=S)OC=S
product: C[C@]1(C(O)=[OH+])[BH2-]S[C@]1(N)OC=S
barrier: 0.37 ± 0.04 eV
reaction energy: -0.25 ± 0.04 eV

reactant: BC(C)=C(O)O.NC(=S)OC=S
product: BC(C)C(O)(O)SC(=N)OC=S
barrier: 1.23 ± 0.04 eV
reaction energy: 0.34 ± 0.04 eV


reactant: C=C(CS)CC(C)N
product: C[C@H](N)C[C@@]1(C)CS1
barrier: 2.28 ± 0.02 eV
reaction energy: -0.18 ± 0.02 eV

reactant: C=C(CS)CC(C)N
product: C[C@H](N)C[C@H](C)C=S
barrier: 2.35 ± 0.02 eV
reaction energy: -0.02 ± 0.02 eV

reactant: C=C(CS)CC(C)N
product: C=C(C)CS.C=CN
barrier: 2.65 ± 0.02 eV
reaction energy: 0.90 ± 0.02 eV

reactant: C=C(CS)CC(C)N
product: C=CCC(C)N.C=S
barrier: 2.69 ± 0.09 eV
reaction energy: 1.31 ± 0.02 eV

reactant: C=C(CS)CC(C)N
product: C=C(/C=C/C)CS.N
barrier: 2.97 ± 0.02 eV
reaction energy: 0.55 ± 0.02 eV

reactant: C=C(CS)CC(C)N
product: C=C(/C=C\C)CS.N
barrier: 3.07 ± 0.02 eV
reaction energy: 0.68 ± 0.02 eV

reactant: C=C(CS)CC(C)N
product: C=C(C)CS.CC=N
barrier: 4.30 ± 0.02 eV
reaction energy: 0.77 ± 0.02 eV